Easiest reactions found, calculated (electronic energies, gas phase; products apart; ±0.7 kcal/mol)

**C=C1NC1(C)C(=C=O)C#N**
- CC1=C(C#N)C(=O)CC1=N: activation energy 19 kcal/mol   energy change -57 kcal/mol  ([3,3] sigmatropic shift)
- C=C1NC(=O)C(C#N)=C1C: activation energy 27 kcal/mol   energy change -66 kcal/mol  ([1,3] shift of a group)
- C=C1NC(C)=C(C#N)C1=O: activation energy 37 kcal/mol   energy change -56 kcal/mol  ([1,3] shift of a group)
- C=C1N=C1C.N=C=C=C=O: activation energy 56 kcal/mol   energy change 43 kcal/mol
- C=C1N=C1C.N#CC=C=O: activation energy 70 kcal/mol   energy change 27 kcal/mol
- C=C/N=C(/C)C(=C=O)C#N: activation energy 70 kcal/mol   energy change -22 kcal/mol